Loss of hydrogen bromide, calculated reaction energy (gas phase, electronic energies; products apart; closed-shell steps only; ±0.6 kcal/mol)

reaction energy in kcal/mol
- COC(C)(Br)C=N → Br.COC(C)=C=N: 34
- CC(C)(Br)C1(C)CS1 → Br.C=C(C)C1(C)CS1: 22
- C[C@](S)([C@H](O)Br)[C@@]1(F)CO1 → Br.C[C@](S)(C=O)[C@@]1(F)CO1: 13
- N=C1COCN=C1Br → Br.[C-]#[N+]COCC#N: 31
- O=C(Br)SNO → Br.O=C1ONS1: 14
- CCC(C)([SiH3])/C(N)=C(/C)Br → Br.C=C=C(N)C(C)([SiH3])CC: 29